Calculated reactions, lowest barriers found (gas phase, no zero-point energy; closed-shell steps only; ±3 kJ/mol)

Reactant: CC[N+](C)(C)Cc1ccco1
Product: CC[o+]1cccc1CN(C)C
Reaction energy: 212 kJ/mol
Barrier: 310 kJ/mol

Reactant: CC[N+](C)(C)Cc1ccco1
Product: CCN(C)Cc1ccc[o+]1C
Reaction energy: 235 kJ/mol
Barrier: 342 kJ/mol

Reactant: CC[N+](C)(C)Cc1ccco1
Product: C=C=CC(=O)C[N+](C)(C)CC
Reaction energy: 122 kJ/mol
Barrier: 386 kJ/mol

Reactant: CC[N+](C)(C)Cc1ccco1
Product: CC[N+](C)(C)CC#CCC=O
Reaction energy: 130 kJ/mol
Barrier: 435 kJ/mol